Isomers, calculated energies in kcal/mol (electronic energies, gas phase; best shapes found; ±0.4 kcal/mol)

C/C=C1\OC(=O)CC1C < CCC(=O)C(C)C=C=O < C=CC(=O)C(C)CC=O < CC=C=C(C)CC(=O)O < C/C=C1\OC(O)=CC1C < C=C[C@]12O[C@@]1(O)C[C@@H]2C
0.0, 20.7, 21.4, 21.5, 24.2, 54.1